Calculated reactions, lowest barriers found (gas phase, electronic energies; reactants and products apart; closed-shell steps only)

CNCC(C)=S.S=C=NC1=CS1
1. CN/C=C(\C)SS/C=N/C1=CS1; barrier 1.22 ± 0.04 eV, ΔE -0.78 ± 0.04 eV

---

C=NN=C.NC1CC(O)=N1
1. C=NNCN1C(=O)CC1N; barrier 0.41 ± 0.03 eV, ΔE -1.49 ± 0.03 eV
2. C/N=N/CNC1CC(O)=N1; barrier 2.47 ± 0.03 eV, ΔE -0.59 ± 0.03 eV

---

N#Cc1c(SS)c[nH][n+]1[S-]
1. N#Cc1c(SS)cnn1S; barrier 1.12 ± 0.03 eV, ΔE -0.34 ± 0.03 eV
2. N#C/C(N=S)=C(/C=N)SS; barrier 1.56 ± 0.09 eV, ΔE 0.87 ± 0.09 eV
3. N#CC1=C(SS)CN=[N+]1[S-]; barrier 2.41 ± 0.03 eV, ΔE 0.71 ± 0.03 eV
4. N#CC1=C(SS)C2NN1S2; barrier 2.86 ± 0.03 eV, ΔE 2.34 ± 0.03 eV

---

CCC/C=N/NC
1. CCCC#N.CN; barrier 2.53 ± 0.02 eV, ΔE -0.72 ± 0.02 eV
2. CC/C=C/NNC; barrier 2.98 ± 0.02 eV, ΔE 0.43 ± 0.02 eV
3. CC/C=C\NNC; barrier 3.15 ± 0.02 eV, ΔE 0.46 ± 0.02 eV

---

C/N=C(/C)NS.CC(C)(C)BN
1. C/C=N/C.CC(C)(C)B(N)NS; barrier 1.96 ± 0.04 eV, ΔE -1.15 ± 0.04 eV

---

CC[Si@@]1(C)C[C@@H](F)[C@@H]1N
1. C=C[C@H](N)[Si@](C)(F)CC; barrier 1.85 ± 0.03 eV, ΔE -1.93 ± 0.03 eV